Computed reactant, transition state and product (gas phase, electronic energies; machine-learned potential, ±2 kJ/mol)

NP1C=CCOC1 → C=C/C=P\N.C=O (retro-[4+2] cycloaddition)

Reactant (Å):
N 1.1 2.0 -0.6
P 0.1 0.8 -1.4
C -1.3 0.7 -0.2
C -1.4 -0.2 0.7
C -0.4 -1.2 1.1
O 0.9 -0.9 0.6
C 0.9 -0.8 -0.8
H 1.8 2.4 -1.1
H 1.4 1.8 0.4
H -2.1 1.5 -0.4
H -2.4 -0.2 1.3
H -0.7 -2.2 0.7
H -0.3 -1.3 2.2
H 1.9 -0.8 -1.1
H 0.4 -1.6 -1.3

Transition state (Å), 200 kJ/mol above it:
N 1.3 1.5 0.0
P 0.1 1.2 -1.2
C -1.3 0.6 -0.4
C -1.5 -0.1 0.7
C -0.5 -0.5 1.5
O 0.9 -1.3 0.2
C 0.7 -1.0 -1.1
H 2.0 2.1 -0.4
H 1.7 0.7 0.5
H -2.2 0.7 -1.2
H -2.5 -0.6 0.8
H -0.6 -1.3 2.2
H 0.3 0.2 1.7
H 1.5 -0.8 -1.7
H -0.1 -1.5 -1.6

Product (Å), at 100 kJ/mol:
N 1.4 1.4 -0.1
P 0.1 1.7 -1.1
C -1.2 0.9 -0.5
C -1.5 0.0 0.6
C -0.8 0.0 1.8
O 1.5 -1.7 -0.1
C 0.9 -1.7 -1.2
H 2.3 1.7 -0.4
H 1.4 0.6 0.5
H -2.1 1.0 -1.2
H -2.3 -0.7 0.5
H -1.0 -0.7 2.6
H -0.0 0.8 2.0
H 1.2 -1.1 -2.0
H 0.1 -2.4 -1.4

Changing bonds at start, saddle and product (Å; atoms numbered as listed): P2–C7 1.85, 2.24, 3.57; C5–O6 1.41, 2.09, 3.47